Isomers by computed energy, eV (gas phase, electronic energies; best shapes found; from a machine-learned potential, ±0.03 eV)

C=C(OC(C)=O)C(N)=C(C)C < C=C1OC(C)OC(C)(C)C1=N < C=COC(C)(C)C(=N)C(C)=O < C=COC(C)OC(C)(C)C#N < CC1OC2=C(NC2)C(C)(C)O1 < C#CC(=N)C(C)(C)OC(C)O < C[C@H]1OC(C)(C)C2=N[C@]2(C)O1
0.00, 0.33, 0.74, 0.78, 1.53, 1.59, 1.61

---

N#CC(CC=O)C1CC1 < N#CC(/C=C/O)C1CC1 < O=C1CC(C2CC2)[C]N1 < N=C1[C@H](C=O)[C@@H]1C1CC1 < O=CC[C@H]1[C]N[C@H]2C[C@@H]12
0.00, 0.41, 1.06, 1.61, 1.77

---

N#CC(CB(O)O)c1ccccc1 < N=C1OB(O)CC1c1ccccc1 < N#C[C@H]1CB(O)O[C@@H]2C=CC=C[C@@H]12
0.00, 0.02, 1.03

---

CCSC(C)(C=O)CN < CC1(C)CCSC1ON < C=C(C)C(ON)SCC < C=C(C)[C-](O[NH3+])SCC
0.00, 1.10, 2.05, 4.58